Calculated reactions, lowest barriers found (gas phase, electronic energies; products apart; closed-shell steps only; ±0.6 kcal/mol)

reaction, barrier, reaction energy (kcal/mol)
CCSC(=O)C(C)(C)C >> C=C.CC(C)(C)C(O)=S  56  30
CCSC(=O)C(C)(C)C >> C=C.CC(C)(C)C(=O)S  76  28
CCSC(=O)C(C)(C)C >> C=S.CC(=O)C(C)(C)C  100  35
CCSC(=O)C(C)(C)C >> CCSC(C)(C)C(C)=O  107  7
CCSC(=O)C(C)(C)C >> CC(C)(C)C=O.CC=S  115  35